Computed activation energies (electronic energies, gas phase; closed-shell steps only; from a machine-learned potential)

Reactions of C=C(CN)CC(C)[SiH3]
* C[C@H]1C[C@H](CN)C[SiH2]1, activation energy 53.3 ± 0.6 kcal/mol
* C[C@H]1C[C@@](C)(CN)[SiH2]1, activation energy 63.4 ± 0.6 kcal/mol
* C[C@H]([SiH3])C[C@@]1(C)CN1, activation energy 73.1 ± 0.6 kcal/mol
* C[C@H]([SiH3])C[C@H]1C[C@H]1N, activation energy 74.2 ± 0.6 kcal/mol
* CC1CC(CN)=C[SiH2]1.[H][H], activation energy 78.7 ± 0.6 kcal/mol  (loss of hydrogen)
* C=CCC(C)[SiH3].C=N, activation energy 82.0 ± 2.1 kcal/mol

* * *

Reactions of COC1=NNCCN1
* COC(=N)NCC=N, activation energy 68.8 ± 2.1 kcal/mol
* C=CN/N=C(\N)OC, activation energy 80.1 ± 2.1 kcal/mol
* COC1[N-]NCC=[NH+]1, activation energy 98.2 ± 2.1 kcal/mol  (hydrogen shift)

* * *

Reactions of CC(C=O)(CO)N=O
* C/C(C=O)=N\O.C=O, activation energy 27.9 ± 0.6 kcal/mol  (loss of formaldehyde)
* C/C(=C/O)N=O.C=O, activation energy 35.3 ± 0.6 kcal/mol  (loss of formaldehyde)
* C/C(C=O)=C\O.N=O, activation energy 40.3 ± 0.6 kcal/mol
* C=C(C=O)CO.N=O, activation energy 43.5 ± 0.7 kcal/mol
* C[C@]1(N=O)CO[C@@H]1O, activation energy 50.0 ± 0.6 kcal/mol

* * *

Reactions of C[C@H]1NC[C@@H]1C#CN=O
* CC1NCC=C1C#[N+][O-], activation energy 34.9 ± 0.6 kcal/mol  ([1,2] shift of a group)
* CC1NCC=C=C1N=O, activation energy 39.7 ± 0.6 kcal/mol  ([1,3] shift of a group)
* C/C=N\CC=C=C=NO, activation energy 41.5 ± 0.6 kcal/mol
* CC1NCC1=C=C=NO, activation energy 57.9 ± 0.7 kcal/mol  ([1,5] hydrogen shift)
* C[C@@]12NC[C@@H]1C2=C=NO, activation energy 60.9 ± 2.1 kcal/mol
* C=CNCC=C=CN=O, activation energy 61.5 ± 0.6 kcal/mol
* C[C@H]1N[C@@H]2C(=C=NO)[C@H]12, activation energy 61.8 ± 2.1 kcal/mol